Calculated reaction energies (electronic energies, gas phase; reactants and products apart; ±0.6 kcal/mol)

CN1NCN2CC2S1
1. C/N=N/CNCC=S; ΔE = -14.2 kcal/mol
2. C/N=S1\NCN2CC21; ΔE = 3.8 kcal/mol  ([1,2] shift of a group)
3. CN1NCN=CCS1; ΔE = -16.5 kcal/mol
4. C=NN(C)SC1CN1; ΔE = 2.5 kcal/mol
5. C=NSC1CN1CN; ΔE = -12.9 kcal/mol
6. C=NNCN1CC1S; ΔE = -3.2 kcal/mol
7. CN1S[C@@H]2CN2[C@H]1N; ΔE = -24.4 kcal/mol


C=C(N)C(C)OCCl
1. C/C=C(/C)N.O=CCl; ΔE = 3.7 kcal/mol
2. C=C(N)C(C)Cl.C=O; ΔE = 14.5 kcal/mol  (loss of formaldehyde)
3. C=CC(=C)N.OCCl; ΔE = 17.8 kcal/mol
4. CC1OCC=C1N.Cl; ΔE = 4.1 kcal/mol  (loss of hydrogen chloride)
5. CC(=N)C(C)OCCl; ΔE = -2.2 kcal/mol  ([1,3] hydrogen shift)
6. [CH-]=C([NH3+])C(C)OCCl; ΔE = 68.6 kcal/mol  ([1,3] hydrogen shift)


O=CPC1CS1.S=C/N=C\Br
1. O[C@@H](P[C@@H]1CS1)[C@H](Br)N=C=S; ΔE = -34.2 kcal/mol  (addition)
2. O=CPC1(S/C=N\CBr)CS1; ΔE = -17.7 kcal/mol  (addition)